Loss of methane, calculated (electronic energies, gas phase; products apart, ions in contact; closed-shell steps only; machine-learned potential)

(barrier, reaction energy; kcal/mol)
[BH3-][O+](C)C(=O)/C=C/C | BOC(=O)/C=C/C.C | 58.5 ± 0.6 | -35.8 ± 0.6
CC/C(C)=C(\[SiH3])CCO | C.C=C(C)C(=[SiH2])CCO | 82.8 ± 2.1 | +34.3 ± 0.6
CSC[C@H](C)[C@H]1CO1 | C.C/C(=C\S)C1CO1 | 85.4 ± 2.1 | +16.4 ± 0.6
C/C(N=C=N)=C(\C)OCCO | C.CC(=C=NC#N)OCCO | 103.5 ± 0.8 | +33.5 ± 0.8
COC(F)/C(C)=C/[SiH3] | C.C/C(=C\[SiH3])C(=O)F | 87.8 ± 2.1 | -12.7 ± 0.6
CCC(C)/C=C\O | C.CC/C=C\C=O | 67.3 ± 0.3 | +11.6 ± 0.3
CB(N)C(C)CN | C.CC(B=N)CN | 82.2 ± 0.5 | +31.8 ± 0.5
CC(=O)CCOC(C)([O-])O | C.CC(=O)CCOC(=O)[O-] | 47.0 ± 0.5 | -20.6 ± 0.4
CC1CC=C(O)C1(C)C | C.CC1=C(O)C=CC1C | 77.2 ± 0.4 | +17.3 ± 0.4
C=C[C@H](O)O[C@@H](C)S | C.C=CC(O)OC=S | 88.5 ± 2.1 | +8.2 ± 0.6
CC[C@H](N)[C@](C)(O)NC=N | C.CCC(N)C(=O)NC=N | 89.8 ± 0.7 | +2.5 ± 0.7
C#CC(C)(O)PC | C.C#CC(=O)PC | 91.5 ± 0.5 | +9.5 ± 0.5
C=CO/C=C(\F)OCNCC | C.C=CO/C=C(\F)OCN=C | 90.3 ± 2.1 | +21.0 ± 0.8
CB(O)CBr | C.O=BCBr | 66.2 ± 0.3 | +16.5 ± 0.4